Computed barriers for different R in [R]C=O with hydrazine (addition) (gas phase, no zero-point energy; relative to separate molecules; closed-shell steps only; lowest routes found)

R = acetyl: CC(=O)C=O.NN → CC(=O)C(O)NN

| R | barrier (kcal/mol) | reaction energy (kcal/mol) |
|---|---|---|
| trifluoromethyl | 19.8 ± 0.6 | -23.7 ± 0.6 |
| carbamoyl | 20.3 ± 0.5 | -19.2 ± 0.5 |
| acetyl | 20.9 ± 0.5 | -23.1 ± 0.5 |
| cyanomethyl | 21.9 ± 0.5 | -20.8 ± 0.5 |
| difluoromethyl | 22.2 ± 0.5 | -21.4 ± 0.5 |
| chloromethyl | 22.7 ± 0.4 | -18.6 ± 0.4 |
| H | 23.6 ± 0.3 | -21.1 ± 0.3 |
| carboxy | 24.2 ± 0.5 | -21.6 ± 0.5 |
| fluoro | 26.1 ± 0.4 | -14.1 ± 0.3 |
| 4-(trifluoromethyl)phenyl | 28.0 ± 1.0 | -13.5 ± 1.0 |
| 2-furyl | 29.2 ± 0.7 | -12.8 ± 0.6 |
| dimethylamino | 39.0 ± 0.5 | 0.0 ± 0.5 |
| amino | 41.6 ± 0.3 | -3.6 ± 0.4 |